Calculated reactions, lowest barriers found (gas phase, no zero-point energy; products apart; closed-shell steps only; from a machine-learned potential)

O=C1SC(=O)[C@@H]2C[C@H]1CN2
  O=C1S[C@]2(O)[C@@H]3C[C@H]1CN32   ΔE = 84 ± 3 kJ/mol, barrier 254 ± 3 kJ/mol
  C=NC(CC=C=O)C(=O)S   ΔE = 163 ± 3 kJ/mol, barrier 265 ± 3 kJ/mol
  O=C[C@H]1C[C@@H]2N[C@H]1SC2=O   ΔE = 37 ± 3 kJ/mol, barrier 267 ± 3 kJ/mol
  C=NC1CCC(=O)SC1=O   ΔE = 58 ± 3 kJ/mol, barrier 269 ± 3 kJ/mol
  O=C1SC(O)=C2CC1CN2   ΔE = 164 ± 3 kJ/mol, barrier 316 ± 3 kJ/mol  ([1,3] hydrogen shift)
  O=C1S[C@@H]2C[C@H]1CN2.[C-]#[O+]   ΔE = 39 ± 3 kJ/mol, barrier 328 ± 9 kJ/mol  (loss of carbon monoxide)
  CC1CN=CC(=O)SC1=O   ΔE = 86 ± 3 kJ/mol, barrier 471 ± 3 kJ/mol

---

C[C@@]1(F)CO[C@H]1F
  C=C(C)F.O=CF   ΔE = -11 ± 2 kJ/mol, barrier 256 ± 2 kJ/mol  (retro-[2+2] cycloaddition)
  C=C1COC1F.F   ΔE = 85 ± 2 kJ/mol, barrier 281 ± 2 kJ/mol  (loss of hydrogen fluoride)
  CC1=COC1F.F   ΔE = 95 ± 2 kJ/mol, barrier 314 ± 2 kJ/mol  (loss of hydrogen fluoride)
  C[C@@]1(CF)O[C@H]1F   ΔE = 24 ± 2 kJ/mol, barrier 316 ± 2 kJ/mol
  C/C(F)=C\F.C=O   ΔE = 98 ± 2 kJ/mol, barrier 327 ± 2 kJ/mol  (retro-[2+2] cycloaddition)
  CC(F)(C=O)CF   ΔE = -40 ± 2 kJ/mol, barrier 333 ± 3 kJ/mol
  CC1=C(F)OC1.F   ΔE = 99 ± 2 kJ/mol, barrier 341 ± 2 kJ/mol  (loss of hydrogen fluoride)

---

C=C[C@@H]([SiH3])[C@H](F)[C@@H](C)O
  C=C/C=C/C(C)O.F[SiH3]   ΔE = -92 ± 3 kJ/mol, barrier 127 ± 3 kJ/mol
  C[C@@H](O)[C@@H](F)[C@@H]1[SiH2][C@@H]1C   ΔE = 35 ± 3 kJ/mol, barrier 225 ± 3 kJ/mol
  C[C@@H]1O[C@H](C)[C@@H](F)[C@@H]1[SiH3]   ΔE = -50 ± 3 kJ/mol, barrier 227 ± 3 kJ/mol
  C=C/C([SiH3])=C\C(C)O.F   ΔE = 52 ± 3 kJ/mol, barrier 241 ± 3 kJ/mol  (loss of hydrogen fluoride)
  C=CC[C@H](F)[C@@H](C)O[SiH3]   ΔE = -96 ± 3 kJ/mol, barrier 268 ± 3 kJ/mol
  C[C@H]1OCC[C@@H]([SiH3])[C@@H]1F   ΔE = -54 ± 3 kJ/mol, barrier 297 ± 3 kJ/mol
  C=C[C@@H](F)[C@H]([SiH3])C=C.O   ΔE = 70 ± 3 kJ/mol, barrier 305 ± 3 kJ/mol  (loss of water)
  C=CC([SiH3])/C(F)=C/C.O   ΔE = 52 ± 3 kJ/mol, barrier 321 ± 3 kJ/mol  (loss of water)

---

CCCO/C(C)=C(/C)N(C)[SiH3]
  C=CC.CC(=O)C(C)N(C)[SiH3]   ΔE = 28 ± 3 kJ/mol, barrier 173 ± 3 kJ/mol  (loss of propene)

---

CC(C)C[SiH2]C#CCl
  C=C(C)C.[SiH2]=C=CCl   ΔE = 189 ± 2 kJ/mol, barrier 222 ± 2 kJ/mol
  CC1(C)C[SiH2]C=C1Cl   ΔE = -140 ± 2 kJ/mol, barrier 280 ± 9 kJ/mol
  CC(C)C[SiH]1C=C1Cl   ΔE = 3 ± 2 kJ/mol, barrier 293 ± 9 kJ/mol
  CC1C[SiH2]C=C(Cl)C1   ΔE = -147 ± 2 kJ/mol, barrier 326 ± 2 kJ/mol

---

CC[C@@]1(CO)C=C[C@H]1C
  C/C=C/C=C(\CC)CO   ΔE = -55 ± 2 kJ/mol, barrier 151 ± 2 kJ/mol  (ring opening)
  C=O.CCC1=CCC1C   ΔE = 71 ± 2 kJ/mol, barrier 198 ± 2 kJ/mol  (loss of formaldehyde)
  C=C.CC1CC=C1CO   ΔE = 107 ± 2 kJ/mol, barrier 265 ± 2 kJ/mol  (loss of ethylene)
  C=O.CC[C@H]1C=C[C@H]1C   ΔE = 86 ± 2 kJ/mol, barrier 380 ± 2 kJ/mol  (loss of formaldehyde)